Calculated reaction energies (electronic energies, gas phase; products apart; closed-shell steps only; from a machine-learned potential, ±0.8 kcal/mol)

reaction, reaction energy (kcal/mol)
CN(F)C1([SiH3])NCON1O>>C/N=C1/NCON1O.F[SiH3]  -72.4
CN(F)C1([SiH3])NCON1O>>CN(F)C1=NOCN1.O[SiH3]  -49.2
CN(F)C1([SiH3])NCON1O>>CN(F)C([SiH3])(N=O)NCO  -6.8
CN(F)C1([SiH3])NCON1O>>C=NC1([SiH3])NCON1O.F  -32.5
CN(F)C1([SiH3])NCON1O>>CNF.ON1OCN=C1[SiH3]  13.2
CO/C(=C1\CCC1=O)N(C)C>>C/N=C(\OC)C1=C(OC)CC1  13.7
CO/C(=C1\CCC1=O)N(C)C>>CO/C(=C1\CC=C1O)N(C)C  20.9
CO/C(=C1\CCC1=O)N(C)C>>C=[N+](C)/[C-]=C1/CCC1=O.CO  63.1